Isomers by computed energy, kcal/mol (gas phase, electronic energies; best shapes found; machine-learned potential, ±0.7 kcal/mol)

C=C1CCC12NCC(=S)O2 < C=C1CC=C1OC(=S)CN < C=C=C(C=C)OC(=S)CN < CC1=CC=C1OC(=S)CN
0.0, 21.1, 28.2, 54.0